Reactions found by calculation (gas phase, electronic energies; relative to separate molecules; ±0.014 eV)

reactant: CC[OH:3].COC[CH:1]=[CH2:2]
product: CC[O:3][CH:1](COC)[CH3:2]
bonds: broken O3–H4; formed C1–O3, C2–H4
barrier: 2.21 eV
reaction energy: -0.85 eV

reactant: COC[CH:1]=[CH2:2].C[CH2:3][OH:4]
product: COC[CH:1]([CH2:2][OH:4])[CH2:3]C
bonds: broken C3–O4; formed C1–C3, C2–O4
barrier: 3.58 eV
reaction energy: -1.11 eV

reactant: COC[CH:1]=[CH2:2].C[CH2:3]O
product: COC[C@H:1]([CH3:2])[C@H:3](C)O
bonds: broken C3–H4; formed C1–C3, C2–H4
barrier: 3.67 eV
reaction energy: -1.33 eV

reactant: COC[CH:1]=[CH2:2].C[CH2:3]O
product: COC[CH2:1][CH2:2][CH:3](C)O
bonds: broken C3–H4; formed C1–H4, C2–C3
barrier: 3.83 eV
reaction energy: -1.23 eV